Lowest calculated barriers found (gas phase, no zero-point energy; reactants and products apart)

From C[C@H]1C[C@@H](C)N=C(Cl)O1
  C/C=N/C(=O)Cl.C=CC   barrier 44.8 ± 0.6 kcal/mol   reaction energy 27.8 ± 0.6 kcal/mol
  C=CCC(C)NC(=O)Cl   barrier 52.0 ± 0.6 kcal/mol   reaction energy -4.4 ± 0.6 kcal/mol
  C=CCC(C)/N=C(\O)Cl   barrier 61.4 ± 0.6 kcal/mol   reaction energy 18.4 ± 0.6 kcal/mol
  C/C=C/C(C)NC(=O)Cl   barrier 67.3 ± 0.6 kcal/mol   reaction energy -5.8 ± 0.6 kcal/mol
  C/C=C/C(C)/N=C(\O)Cl   barrier 69.5 ± 0.6 kcal/mol   reaction energy 15.3 ± 0.6 kcal/mol
  C=CCC(C)OC(=N)Cl   barrier 74.8 ± 0.7 kcal/mol   reaction energy 15.8 ± 0.6 kcal/mol
  CC(=O)CC(C)/N=C/Cl   barrier 90.4 ± 0.7 kcal/mol   reaction energy 6.8 ± 0.6 kcal/mol

* * *

From CNC(=C=NC(C)=O)CC#N
  CNC1=C(/N=C(/C)O)C1C#N   barrier 43.8 ± 0.8 kcal/mol   reaction energy 17.5 ± 0.8 kcal/mol
  C/N=C(\CC#N)C1=NC1(C)O   barrier 46.2 ± 0.8 kcal/mol   reaction energy 15.5 ± 0.8 kcal/mol
  C=C=O.CNC(C#N)CC#N   barrier 51.2 ± 0.8 kcal/mol   reaction energy 4.7 ± 0.8 kcal/mol

* * *

From C=C=CC(N)CC
  C#CC.CCC=N   barrier 49.6 ± 0.5 kcal/mol   reaction energy 18.1 ± 0.5 kcal/mol
  C=C[C@H]1N[C@@H]1CC   barrier 61.3 ± 2.1 kcal/mol   reaction energy -2.3 ± 0.5 kcal/mol
  C=C=[C-]C([NH3+])CC   barrier 63.0 ± 0.5 kcal/mol   reaction energy 58.1 ± 0.5 kcal/mol
  C=C(/C=C/N)CC   barrier 79.3 ± 0.5 kcal/mol   reaction energy -19.1 ± 0.5 kcal/mol
  C=C=CC=N.CC   barrier 104.5 ± 0.5 kcal/mol   reaction energy 15.5 ± 0.5 kcal/mol

* * *

From C=N/C(S)=C(/C)OC
  C=[NH+]/C([S-])=C(/C)OC   barrier 29.5 ± 0.6 kcal/mol   reaction energy 6.3 ± 0.6 kcal/mol
  C/N=C1\SC1(C)OC   barrier 32.2 ± 0.6 kcal/mol   reaction energy -6.4 ± 0.6 kcal/mol
  CC/N=C(/S)C(C)=O   barrier 49.8 ± 2.1 kcal/mol   reaction energy -26.2 ± 0.6 kcal/mol

* * *

From CC#CP(C)C.O=C(Cl)P1CO1
  C=C=C(P(C)C)C(O)(Cl)P1CO1   barrier 34.9 ± 0.8 kcal/mol   reaction energy -6.6 ± 0.8 kcal/mol
  C=C=C(OC(Cl)P1CO1)P(C)C   barrier 49.3 ± 0.9 kcal/mol   reaction energy 9.5 ± 0.8 kcal/mol
  CC#CC(Cl)(OP(C)C)P1CO1   barrier 55.5 ± 0.9 kcal/mol   reaction energy -10.3 ± 0.8 kcal/mol
  CP(C)C#CCC(O)(Cl)P1CO1   barrier 80.6 ± 0.8 kcal/mol   reaction energy -10.1 ± 0.8 kcal/mol

* * *

From C=CCC(C)(C)S
  C=CC.CC(C)=S   barrier 41.9 ± 0.5 kcal/mol   reaction energy 18.9 ± 0.5 kcal/mol
  CC1CC(C)(C)S1   barrier 51.7 ± 2.1 kcal/mol   reaction energy -6.3 ± 0.5 kcal/mol
  CC1(C)CCCS1   barrier 59.8 ± 2.1 kcal/mol   reaction energy -18.7 ± 0.5 kcal/mol
  C=C(C)S.C=CC   barrier 61.1 ± 0.5 kcal/mol   reaction energy 23.3 ± 0.5 kcal/mol
  C=CC(C)(C)CS   barrier 85.0 ± 2.1 kcal/mol   reaction energy 1.4 ± 0.5 kcal/mol
  C=CCC(C)CS   barrier 87.6 ± 0.5 kcal/mol   reaction energy 2.5 ± 0.5 kcal/mol
  C.C=CCC(C)=S   barrier 89.4 ± 2.1 kcal/mol   reaction energy 17.4 ± 0.5 kcal/mol